Computed activation energies (gas phase, no zero-point energy; from a machine-learned potential, ±0.6 kcal/mol)

CN1C[Si](CP)([CH:1]([OH:2])[Cl:3])C1>>CN1C[Si](CP)([CH:1]=[O:2])C1.[ClH:3]
broken C1-Cl3, O2-H4; formed Cl3-H4
barrier 38.5 kcal/mol

CN1C[Si:1]([CH2:2]P)([CH:3](O)[Cl:4])C1>>CN1C[Si:1]([CH:3](O)[CH2:2]P)([Cl:4])C1
broken Si1-C2, C3-Cl4; formed Si1-Cl4, C2-C3
barrier 47.5 kcal/mol


C/C(Cl)=C(\[SH:1])[CH:2]=[O:3]>>C/C(Cl)=C1\[S:1][CH:2]1[OH:3]
broken S1-H4; formed S1-C2, O3-H4
barrier 33.9 kcal/mol

C/[C:1](Cl)=C(\[SH:2])[CH:3]=[O:4]>>C[C@:1]1(Cl)C(=[S:2])[C@@H:3]1[OH:4]
broken S2-H5; formed C1-C3, O4-H5
barrier 39.6 kcal/mol

C/[C:1](Cl)=C(\S)C=[O:2]>>C[C:1]1(Cl)C(S)=C[O:2]1
formed C1-O2
barrier 54.9 kcal/mol

O=C/C(=C(\Cl)[CH3:1])[SH:2]>>O=CC(C(Cl)=[CH2:1])=[S:2].[H:3][H:4]
broken C1-H3, S2-H4; formed H3-H4
barrier 63.9 kcal/mol

S/C(C=[O:2])=C(/Cl)[CH3:1]>>S/C(=C/[OH:2])C(Cl)=[CH2:1]
broken C1-H3; formed O2-H3
barrier 65.2 kcal/mol


FC([NH2:1])=[C:2]=C1COC1>>FC(=[NH:1])[CH:2]=C1COC1
broken N1-H3; formed C2-H3
barrier 45.9 kcal/mol

C(=C1COC1)=[C:2]([NH2:1])[F:3]>>C(=C1COC1)=[C:2]=[NH:1].[FH:3]
broken N1-H4, C2-F3; formed F3-H4
barrier 49.9 kcal/mol

FC(=C=[C:2]1CO[CH2:3]1)[NH2:1]>>FC(C#[C:2]CO[CH3:3])=[NH:1]
broken N1-H4, C2-C3; formed C3-H4
barrier 58.1 kcal/mol

N[C:1](F)=C=[C:2]1CO[CH2:3]1>>N[C:1]1(F)C#[C:2]CO[CH2:3]1
broken C2-C3; formed C1-C3
barrier 72.4 kcal/mol